Loss of propene: 6 computed examples (gas phase, no zero-point energy; products apart; closed-shell steps only; ±2 kJ/mol)

(reaction energy, barrier; kJ/mol)
CCCOCCCN | C=CC.NCCCO | +52 | 309
C=CCC(C)(C=C)CC | C=C/C(C)=C\C.C=CC | +71 | 235
C=CCC(C)CF | C/C=C\F.C=CC | +95 | 263
C=C(N)C(C)(Cl)C(C)C | C/C(N)=C(/C)Cl.C=CC | +109 | 261
C=C(N)COC(C)C | C=CC.CC(=N)CO | +55 | 339
C=CCC(C)(C=C)CC | C=CC.C=CC(=C)CC | +76 | 235